Loss of acetaldehyde, calculated barrier and reaction energy (electronic energies, gas phase; products apart, ions in contact; closed-shell steps only)

(barrier, reaction energy; kcal/mol)
- C/C(Cl)=C/C(C)O → C=C(C)Cl.CC=O: 86.8 ± 0.5, 14.9 ± 0.5
- COC(C)OCCl → CC=O.COCCl: 80.2 ± 0.5, 12.0 ± 0.5
- CCOC(C)(COC)C(F)=S → CC=O.COC/C(C)=C(\F)S: 45.4 ± 0.8, 12.4 ± 0.8
- C=NOC(C)O → C=[NH+][O-].CC=O: 25.0 ± 0.4, 26.1 ± 0.4
- C=COCC(C)C(=S)CC → C=C(C)C(=S)CC.CC=O: 53.7 ± 0.7, 2.9 ± 0.7
- C#CCC(C=[N+](C)C)C(C)=O → C#C/C=C/C=[N+](C)C.CC=O: 81.6 ± 0.8, 11.5 ± 0.8
- CC(C)SC1CO1 → CC(C)=S.CC=O: 80.6 ± 2.1, -6.3 ± 0.5
- CCOC(C#CS)SC → CC=O.CSC=C=CS: 46.8 ± 0.6, 1.2 ± 0.6
- B/C(=C(/OC)C(=C)C)C(C)O → B/C=C(/OC)C(=C)C.CC=O: 83.2 ± 0.8, 11.4 ± 0.8
- CC(=O)C(=O)CC(C)(N)F → CC1(F)CC(=O)N1.CC=O: 91.4 ± 0.7, 19.0 ± 0.7
- C=COCC(N)OCO → C=C(N)OCO.CC=O: 54.9 ± 0.6, 0.7 ± 0.6
- C=NOC(C)O → CC=O.CN=O: 54.4 ± 0.5, 28.0 ± 0.4